Easiest reactions found, calculated (gas phase, no zero-point energy; reactants and products apart; closed-shell steps only; from a machine-learned potential)

[BH3-]N([N+]#N)C(=O)CCC#C
→ BNC(=O)CCC#C.N#N: barrier 20 ± 1 kcal/mol, energy change -95 ± 1 kcal/mol
→ [BH3-][N+]1(N=N)C(=O)C1CC#C: barrier 78 ± 1 kcal/mol, energy change 43 ± 1 kcal/mol

---

CCCCO
→ C=CCC.O: barrier 72 ± 1 kcal/mol, energy change 12 ± 1 kcal/mol
→ C=CC.CO: barrier 89 ± 2 kcal/mol, energy change 26 ± 1 kcal/mol
→ CCCC=O.[H][H]: barrier 90 ± 1 kcal/mol, energy change 23 ± 1 kcal/mol
→ C=O.CCC: barrier 92 ± 1 kcal/mol, energy change 18 ± 1 kcal/mol
→ C.C=C.C=O: barrier 99 ± 1 kcal/mol, energy change 41 ± 1 kcal/mol
→ CC1CC1.O: barrier 101 ± 1 kcal/mol, energy change 17 ± 1 kcal/mol
→ C1CCC1.O: barrier 102 ± 2 kcal/mol, energy change 17 ± 1 kcal/mol
→ CC.CC=O: barrier 106 ± 1 kcal/mol, energy change 10 ± 1 kcal/mol
→ CC/C=C\O.[H][H]: barrier 109 ± 1 kcal/mol, energy change 32 ± 1 kcal/mol
→ C=C.CCO: barrier 109 ± 1 kcal/mol, energy change 25 ± 1 kcal/mol

---

C=C=CSC.c1ccncc1
→ CS/C=C1\C[C@@H]2C=C[C@H]1C=N2: barrier 29 ± 1 kcal/mol, energy change -18 ± 1 kcal/mol
→ C=C1[C@@H]2C=C[C@@H](C=N2)[C@@H]1SC: barrier 29 ± 1 kcal/mol, energy change -15 ± 1 kcal/mol
→ C=C1[C@@H]2C=C[C@@H](N=C2)[C@@H]1SC: barrier 30 ± 1 kcal/mol, energy change -16 ± 1 kcal/mol
→ C=C1[C@@H]2C=C[C@@H](N=C2)[C@H]1SC: barrier 31 ± 1 kcal/mol, energy change -16 ± 1 kcal/mol
→ C=C1C2C=CN(C=C2)C1SC: barrier 34 ± 2 kcal/mol, energy change 2 ± 1 kcal/mol
→ C#C[C@@H](SC)[C@H]1C=CC=NC1: barrier 54 ± 1 kcal/mol, energy change 13 ± 1 kcal/mol
→ C=C=C(SC)C1C=CCC=N1: barrier 56 ± 1 kcal/mol, energy change 9 ± 1 kcal/mol

---

N=C=C(/C=C\O)CNO
→ N=C=C(/C=C\O)C[NH2+][O-]: barrier 23 ± 1 kcal/mol, energy change 15 ± 1 kcal/mol
→ N=C=C(CC=O)C[NH2+][O-]: barrier 31 ± 1 kcal/mol, energy change 14 ± 1 kcal/mol
→ N=C/C(=C\C=O)CNO: barrier 33 ± 1 kcal/mol, energy change -9 ± 1 kcal/mol
→ N=C=C(C=N)/C=C\O.O: barrier 62 ± 1 kcal/mol, energy change -25 ± 1 kcal/mol
→ N=C1ONCC1/C=C\O: barrier 64 ± 1 kcal/mol, energy change -27 ± 1 kcal/mol
→ N=C=C1CNOC(O)C1: barrier 72 ± 1 kcal/mol, energy change -9 ± 1 kcal/mol